Calculated relative energies of isomers, kJ/mol (gas phase, no zero-point energy; best shapes found)

| isomer | energy |
|---|---|
| C=CC1=[NH+]C(=C)C=C1[O-] | 0 |
| C=C=CC(=O)C(=N)C=C | 68 ± 9 |
| N=C1CCCC#CC1=O | 92 ± 9 |
| C#C/C=C(\O)C(=N)C=C | 92 ± 9 |
| C#C/C=C(/[O-])C(=[NH2+])C=C | 146 ± 9 |

| isomer | energy |
|---|---|
| O=C(F)[C@H]1CC[C@@H](Cl)C1 | 0 |
| O=C1CC[C@@H](Cl)C[C@H]1F | 52 ± 3 |
| O=C[C@]1(F)CC[C@@H](Cl)C1 | 74 ± 3 |
| O[C@H](F)C1=C[C@H](Cl)CC1 | 82 ± 3 |
| O[C@H](F)C1=CC[C@@H](Cl)C1 | 84 ± 3 |
| F[C@H]1O[C@@]12CC[C@@H](Cl)C2 | 140 ± 3 |

| isomer | energy |
|---|---|
| ClC1CS1 | 0 |
| S=CCCl | 2 ± 1 |
| S/C=C/Cl | 5 ± 1 |

| isomer | energy |
|---|---|
| OCCC1=CCC=CS1 | 0 |
| C#CCCC(=S)CCO | 135 ± 3 |
| C#CCC/C(S)=C/CO | 152 ± 3 |
| C#CCCC1CCOS1 | 152 ± 3 |
| OCCC1CC=C=CS1 | 162 ± 3 |
| C#CCCC1(S)CCO1 | 180 ± 3 |